Computed reactions, easiest found (gas phase, electronic energies; reactants and products apart)

reaction, barrier, reaction energy (kcal/mol)
C[C@]12C[C@H]([C@H]1F)[C@@]2(N)Cl -> C[C@@]12C[C@@H](C1=N)[C@H]2F.Cl | 17.5 ± 0.7 | +13.2 ± 0.6
C[C@]12C[C@H]([C@H]1F)[C@@]2(N)Cl -> C/C(C/C=C/F)=C(/N)Cl | 50.6 ± 2.1 | -20.0 ± 0.7
C[C@]12C[C@H]([C@H]1F)[C@@]2(N)Cl -> C=CC(N)(Cl)/C(C)=C/F | 53.9 ± 2.1 | -19.9 ± 0.7
C[C@]12C[C@H]([C@H]1F)[C@@]2(N)Cl -> C=C(C)C(N)(Cl)/C=C/F | 55.6 ± 2.1 | -19.2 ± 0.6
C[C@]12C[C@H]([C@H]1F)[C@@]2(N)Cl -> C=C(C)C(F)/C=C(/N)Cl | 56.2 ± 2.1 | -22.2 ± 0.6
N/N=C1\[C@H]2CNCO[C@@H]1C2 -> C=NC[C@H]1C[C@@H](O)/C1=N/N | 53.2 ± 0.7 | +4.7 ± 0.7
N/N=C1\[C@H]2CNCO[C@@H]1C2 -> NNC1=CCC1CNC=O | 67.9 ± 0.7 | -10.2 ± 0.7
N/N=C1\[C@H]2CNCO[C@@H]1C2 -> C=NCOC1CC/C1=N\N | 105.6 ± 0.8 | +14.5 ± 0.7
CC=C1CNC1.CCN(C)[SiH3] -> CCN(C)[SiH2]C1(CC)CNC1 | 36.7 ± 0.8 | -32.1 ± 0.8
CC1=C(NS)OCC(C)SC1 -> C=C(C)SCC(C)C(=O)NS | 44.0 ± 0.8 | -14.9 ± 0.8
CC1=C(NS)OCC(C)SC1 -> C=C1CSC(C)COC1=N.S | 47.3 ± 2.1 | +1.8 ± 0.8
CC1=C(NS)OCC(C)SC1 -> C[C@H]1CO/C(=N\S)[C@@H](C)CS1 | 52.9 ± 0.8 | -9.1 ± 0.8
CC1=C(NS)OCC(C)SC1 -> CC(=C=NS)CSC(C)CO | 62.1 ± 0.8 | +16.7 ± 0.8
CC1=C(NS)OCC(C)SC1 -> C/C=C/O/C(NS)=C(/C)CS | 77.1 ± 2.1 | +17.2 ± 0.8
CN1CC=NC1(F)C=S -> Cn1ccnc1C=S.F | 34.7 ± 0.6 | -19.4 ± 0.6
CN1CC=NC1(F)C=S -> CN1C=CN2[C@H](S)[C@]12F | 37.2 ± 0.6 | +18.5 ± 0.7
CN1CC=NC1(F)C=S -> CN1CC=NC1=C=S.F | 39.7 ± 0.6 | +20.9 ± 0.6
CN1CC=NC1(F)C=S -> C=NC/C=N\C(F)=C\S | 46.5 ± 0.6 | +16.0 ± 0.6
CN1CC=NC1(F)C=S -> C=S.Cn1ccnc1F | 50.7 ± 0.6 | +4.8 ± 0.6
CN1CC=NC1(F)C=S -> C[N+]1=CC=NC1(F)C[S-] | 51.4 ± 0.6 | +23.5 ± 2.1
CNC(=S)CS.NOC/C=C\S -> CN[C@](S)(CS)[C@@H](C=S)CON | 28.5 ± 0.9 | +3.6 ± 0.8